Calculated reactions (electronic energies, gas phase; closed-shell steps only; ±0.8 kcal/mol)

{"reactant": "CCN(C=O)/C=C(\\F)NC", "reactions_kcal_mol": [{"product": "CCN(C=O)C/C(F)=N/C", "barrier": 57.6, "type": "[1,3] hydrogen shift"}, {"product": "C=C.CNC(F)/C=N\\C=O", "barrier": 72.6, "type": "loss of ethylene"}]}

{"reactant": "C/C=C/C(CBr)=C(\\N)C(N)O", "reactions_kcal_mol": [{"product": "CC/C=C(/CBr)C(=N)C(N)O", "barrier": 32.4, "type": "[1,5] hydrogen shift"}, {"product": "C/C=C/C(CBr)=C(\\N)C=O.N", "barrier": 35.8, "type": "loss of ammonia"}, {"product": "C/C=C/C(CBr)=C(\\N)C=N.O", "barrier": 53.1, "type": "loss of water"}, {"product": "C/C=C/C(=C/Br)C(/N)=C/O.N", "barrier": 56.9, "type": "loss of ammonia"}]}